Computed reactions and their energies (gas phase, electronic energies; reactants and products apart; ±0.8 kcal/mol)

**C=C=C(Br)CC.OC1CC=C1F**

| product | reaction energy (kcal/mol) | kind |
|---|---|---|
| C=C(/C(Br)=C/C)[C@]1(F)CC[C@@H]1O | -45 | addition |
| C=C[C@](Br)(CC)[C@@H]1CC(O)=C1F | -41 | addition |

* * *

**CCC#CPO.ClC1CPN1**

| product | reaction energy (kcal/mol) | kind |
|---|---|---|
| CC/C=C(\PO)P1CC(Cl)N1 | -43 | addition |

* * *

**CC(F)(Cl)ON.CC1([SiH3])C=C1**

| product | reaction energy (kcal/mol) | kind |
|---|---|---|
| C/C([SiH3])=C/CNOC(C)(F)Cl | -55 |  |
| CC(F)(Cl)ON[SiH2]C1(C)C=C1.[H][H] | -5 |  |